Loss of water, calculated (gas phase, electronic energies; relative to separate molecules; closed-shell steps only; ±3 kJ/mol)

(barrier; kJ/mol)
- NC(N)=C=CO → C#CC(=N)N.O: 152
- C=C[C@@](O)(C[C@H](O)S)OC → C=CC(O)(CC=S)OC.O: 161
- NCC1(O)PC1(F)F → NCC1=PC1(F)F.O: 201
- C=C(O)C#CC(N)O → C=C(O)C#CC=N.O: 228
- N[C@H](O)[C@@](F)([SiH3])C[C@@H](N)S → N=C[C@@](F)([SiH3])C[C@@H](N)S.O: 241
- CCC(NO)C(C)(C)C=O → CCC(=N)C(C)(C)C=O.O: 251
- ONC1CCC1 → N=C1CCC1.O: 257
- CC(=O)C(O)P(C)O → C=PC(O)C(C)=O.O: 288
- C/C(Cl)=N/C(C)(O)CF → C=C(CF)/N=C(/C)Cl.O: 302
- C=NC(C)C(C)(C)O → C=NC(C)C(=C)C.O: 306
- C[C@@]1(F)C=C2C[C@@H](O)C[C@@H]21 → C[C@@]1(F)C=C2CC=C[C@@H]21.O: 307
- CCC1=CN(O)CCC1(C)S → CCC1=C=NCCC1(C)S.O: 313
- C=NCC(CN)OCCO → C=COC(CN)CN=C.O: 317
- C=CCC(=C)[C@@H](O)[C@H](C)Br → C=CCC(=C)/C=C(/C)Br.O: 319
- C=NC/C=N\O.NC1CCN1O → C#N.C=NCNC1CCN1O.O: 433